Computed reactant, transition state and product (gas phase, no zero-point energy; ±3 kJ/mol)

C=C(CC)C(CCl)/N=C\O → CC[C@@]1(C)[C@H](CCl)N1C=O

22
reactant, positions in Å
C 1.415 -0.771 -0.845
C 0.610 0.213 -0.429
C -0.223 1.015 -1.406
C -1.326 0.204 -2.083
C 0.463 0.620 1.022
C 1.368 -0.086 2.021
Cl 3.079 0.372 1.810
N -0.913 0.510 1.526
C -1.562 -0.573 1.395
O -1.219 -1.725 0.783
H 1.489 -1.012 -1.898
H 2.047 -1.332 -0.171
H -0.668 1.861 -0.881
H 0.439 1.427 -2.170
H -2.038 -0.178 -1.355
H -0.909 -0.645 -2.623
H -1.870 0.822 -2.795
H 0.709 1.684 1.070
H 1.084 0.213 3.024
H 1.307 -1.169 1.944
H -2.555 -0.646 1.822
H -0.415 -1.586 0.260

22
transition state, 133 kJ/mol above the reactant
C 0.847 -1.085 -0.690
C 0.456 0.216 -0.331
C -0.163 1.165 -1.306
C -1.275 0.560 -2.156
C 0.458 0.618 1.099
C 1.391 -0.092 2.054
Cl 3.077 0.392 1.707
N -0.974 0.338 1.256
C -1.399 -0.912 1.288
O -0.725 -1.987 1.168
H 0.752 -1.362 -1.732
H 1.753 -1.445 -0.208
H -0.537 2.035 -0.769
H 0.654 1.502 -1.954
H -2.097 0.243 -1.516
H -0.930 -0.300 -2.726
H -1.650 1.298 -2.861
H 0.598 1.692 1.204
H 1.170 0.215 3.072
H 1.332 -1.171 1.985
H -2.484 -0.999 1.385
H 0.059 -1.703 0.054

22
product, -7 kJ/mol relative to the reactant
C 0.653 -1.112 -0.855
C 0.143 0.147 -0.202
C -0.139 1.299 -1.138
C -1.325 1.035 -2.056
C 0.542 0.471 1.208
C 1.456 -0.404 2.009
Cl 3.150 0.017 1.609
N -0.810 0.033 0.905
C -1.341 -1.158 1.356
O -1.214 -1.592 2.477
H -0.041 -1.462 -1.615
H 1.609 -0.911 -1.336
H -0.336 2.189 -0.540
H 0.762 1.495 -1.724
H -2.220 0.833 -1.467
H -1.150 0.183 -2.712
H -1.526 1.900 -2.686
H 0.617 1.523 1.455
H 1.325 -0.240 3.074
H 1.329 -1.459 1.803
H -1.967 -1.651 0.599
H 0.795 -1.918 -0.139

Changing bonds at start, saddle and product (Å; atoms numbered as listed): O10–H22 0.97, 1.39, 3.31; C1–H22 2.29, 1.25, 1.09; C2–N8 2.50, 2.14, 1.47